Computed reactant, transition state and product (gas phase, electronic energies; from a machine-learned potential, ±0.6 kcal/mol)

C[C@H](Cl)OP1N[C@H]1C → C[CH-]/[NH+]=P/OC(C)Cl (ring opening)

Start (Å)
C -1.97 0.35 2.34
C -1.25 0.22 1.02
Cl -2.46 0.26 -0.32
O -0.57 -1.00 1.00
P 0.78 -1.30 0.12
N 1.58 0.24 0.07
C 0.91 -0.07 -1.21
C 1.74 -0.38 -2.42
H -2.64 -0.49 2.48
H -1.23 0.36 3.14
H -2.54 1.28 2.36
H -0.57 1.04 0.83
H 2.59 0.17 0.03
H 0.06 0.58 -1.38
H 2.29 0.51 -2.74
H 1.12 -0.72 -3.24
H 2.47 -1.16 -2.20

Saddle point (Å), 27 kcal/mol above the start
C -1.81 0.51 2.75
C -1.32 0.20 1.37
Cl -2.73 0.12 0.22
O -0.63 -1.00 1.38
P 0.14 -1.60 0.02
N 1.05 -0.27 -0.48
C 0.91 -0.19 -1.84
C 2.11 -0.16 -2.72
H -2.47 -0.28 3.09
H -0.95 0.57 3.42
H -2.35 1.46 2.76
H -0.70 0.99 0.95
H 1.86 0.13 -0.02
H -0.10 -0.15 -2.22
H 2.80 0.62 -2.38
H 1.83 0.05 -3.75
H 2.65 -1.10 -2.69

Product (Å), +23 kcal/mol from the start
C -1.61 0.97 2.47
C -1.90 0.35 1.12
Cl -3.64 -0.16 1.06
O -1.07 -0.75 0.94
P -0.97 -1.43 -0.60
N 0.57 -0.74 -0.94
C 1.35 -0.74 -2.01
C 2.74 -0.23 -1.96
H -1.75 0.22 3.24
H -0.58 1.32 2.49
H -2.28 1.80 2.65
H -1.80 1.06 0.30
H 0.96 -0.29 -0.12
H 0.95 -1.21 -2.90
H 2.90 0.37 -1.07
H 2.95 0.39 -2.83
H 3.47 -1.04 -1.95

Changing bonds at start, saddle and product (Å; atoms numbered as listed): P5–C7 1.81, 2.46, 2.80